Calculated reaction energies (gas phase, electronic energies; products apart)

{"reactant": "C=CC(=C=O)SNO", "reactions_kj_mol": [{"product": "O=C1CC=C1SNO", "reaction_energy": 9, "error": 2, "type": "ring closure (ring of 4)"}, {"product": "C=C/C([S+]=N)=C(\\[O-])O", "reaction_energy": -169, "error": 2, "type": "[1,4] shift of a group"}, {"product": "C=C/C(C=O)=[S+]/N[O-]", "reaction_energy": 97, "error": 9, "type": "[1,5] hydrogen shift"}, {"product": "C=CC1SC1=O.N=O", "reaction_energy": 111, "error": 2}, {"product": "CC1ONSC1=C=O", "reaction_energy": 8, "error": 2}]}